Computed reactions, easiest found (gas phase, no zero-point energy; products apart; from a machine-learned potential, ±0.6 kcal/mol)

Start: C#CCC(Br)/N=C\C

| product | barrier (kcal/mol) | reaction energy (kcal/mol) |
|---|---|---|
| Br.C#C/C=C\N=C/C | 31.2 | 17.0 |
| C=C=CC(C)/N=C\Br | 34.8 | -4.5 |
| Br.C#CC/C=N\C=C | 40.8 | 21.2 |